Substituent effects on [R]C1=NNCC1 (hydrogen shift), calculated (gas phase, electronic energies; closed-shell steps only; lowest routes found; ±0.6 kcal/mol)

R = methoxycarbonyl: COC(=O)C1=NNCC1 → COC(=O)C1C[CH-][NH+]=N1

barrier, kcal/mol
CCC1=NNCC1 → CCC1C[CH-][NH+]=N1: 58.7
COC(=O)C1=NNCC1 → COC(=O)C1C[CH-][NH+]=N1: 58.4
C1CC(C2CO2)=NN1 → [CH-]1C[C@@H]([C@@H]2CO2)N=[NH+]1: 61.4
NC1=NNCC1 → NC1C[CH-][NH+]=N1: 61.6
FC(F)C1=NNCC1 → FC(F)C1C[CH-][NH+]=N1: 58.2
[SiH3]C1=NNCC1 → [SiH3]C1C[CH-][NH+]=N1: 58.9
FC(F)(F)C1=NNCC1 → FC(F)(F)C1C[CH-][NH+]=N1: 56.9
C1CC(C2CC2)=NN1 → [CH-]1CC(C2CC2)N=[NH+]1: 59.8